Loss of hydrogen cyanide: 12 computed examples (gas phase, electronic energies; products apart; closed-shell steps only)

(reaction energy, barrier; kcal/mol)
C=NN(C=C=O)C(=C)CC | C#N.C=C(CC)/N=C\C=O | -17 ± 1 | 43 ± 1
CC(C)C(C=N)CS | C#N.CC(C)CCS | 10 ± 1 | 104 ± 2
C=NN(C#N)C=O | C#N.N=C=NC=O | -8 ± 1 | 42 ± 1
C=NN(CO)/C(F)=C(/C)C=N | C#N.CC(C=N)/C(F)=N/CO | -17 ± 1 | 32 ± 1
C=N[C@]1(C)C(C)=CC[C@@H]1C | C#N.CC1=C(C)C(C)CC1 | 2 ± 1 | 45 ± 1
C=NN(C=C=O)C(=C)CC | C#N.CC/C(C)=N/C=C=O | -21 ± 1 | 37 ± 1
C=C(N)OC=N | C#N.CC(N)=O | -16 ± 1 | 28 ± 1
C=NSC(=O)CN | C#N.NCC(O)=S | -1 ± 1 | 47 ± 1
C=NC[C@H]1[C@@H](CC)N1N=C | C#N.C=NC[C@@H]1N[C@@H]1CC | -12 ± 1 | 60 ± 1
C[C@H]1[C@H](C#N)CC[C@]1(C)F | C#N.C[C@H]1C=CC[C@]1(C)F | 29 ± 1 | 99 ± 1
C=NN(CO)/C(F)=C(/C)C=N | C#N.C=N[NH+](CO)/C(F)=[C-]/C | 81 ± 1 | 74 ± 1
C=NN(C=C=O)C(=C)CC | C#N.C=C(CC)/N=C/C=O | -21 ± 1 | 39 ± 1